Loss of ethylene: 6 computed examples (gas phase, electronic energies; products apart; closed-shell steps only)

(barrier, reaction energy; kcal/mol)
C=CC(=O)OCC → C=C.C=CC(=O)O: 53.4 ± 0.3, 18.4 ± 0.3
C=C(CCC)OC(C)OC → C=C.C=C(C)OC(C)OC: 61.3 ± 0.4, 27.4 ± 0.4
CCO/C(=C/Cl)OC → C=C.CO/C(O)=C\Cl: 69.0 ± 0.6, 19.2 ± 0.6
C=C[C@@]1(C)C=CC[C@@H]1C#N → C=C.CC1=C(C#N)CC=C1: 71.6 ± 2.1, 15.1 ± 0.7
CCN[Si](C)(O)OC → C=C.CO[Si](C)(N)O: 73.9 ± 0.6, 17.4 ± 0.6
C=CC(O)CCSC → C=C.CSCCC=O: 89.2 ± 0.6, 16.0 ± 0.6